Computed reactions, easiest found (electronic energies, gas phase; relative to separate molecules; products apart, ions in contact; closed-shell steps only; machine-learned potential)

reaction, barrier, reaction energy (kcal/mol)
ClC1NCC2=C1OO2 >> O=C1CNC(Cl)C1=O  7.8 ± 2.1  -113.6 ± 0.6
C=C=[BH-]C#[O+] >> C=C=BC=O  40.5 ± 0.4  31.8 ± 0.3
C=C=[BH-]C#[O+] >> C=CB=C=O  45.8 ± 0.4  32.0 ± 2.0
C=C=[BH-]C#[O+] >> B1C2=C1OC2  71.0 ± 0.4  57.6 ± 0.3
C#CPC.N[C@H]1[C@H]2CS[C@@H]12 >> C[PH]#CCN[C@H]1[C@H]2CS[C@H]21  67.0 ± 2.1  25.2 ± 0.7
CNC1=CC(C)(N)OP(C)C1 >> C/N=C1\CP(C)OC(C)(N)C1  61.5 ± 0.8  -3.0 ± 0.8
CNC1=CC(C)(N)OP(C)C1 >> C[NH2+]C1=CC(C)(N)OP(C)[CH-]1  68.6 ± 0.8  52.5 ± 0.8
CNC1=CC(C)(N)OP(C)C1 >> C=C1C=C(NC)CP(C)O1.N  80.4 ± 0.8  14.9 ± 0.8
CNC1=CC(C)(N)OP(C)C1 >> CN=C=CC(C)(N)OP(C)C  105.7 ± 0.8  24.1 ± 0.8
CO/C(C)=C(\C)C(=C=O)CN >> C=N.COC(C)C(C)=C=C=O  60.9 ± 0.8  35.6 ± 0.8
CO/C(C)=C(\C)C(=C=O)CN >> C=[O+][C-](C)C(C)C(=C=O)CN  64.9 ± 0.8  48.3 ± 0.8
CO/C(C)=C(\C)C(=C=O)CN >> C=C(OC)[C@]1(C)C(=O)[C@H]1CN  66.1 ± 0.8  17.7 ± 0.8
CC1(OF)CCOSC1 >> CC1(F)CCOSCO1  37.5 ± 0.6  -71.3 ± 0.6
CC1(OF)CCOSC1 >> CC1(F)CSOCCO1  42.5 ± 0.7  -72.7 ± 0.6
CC1(OF)CCOSC1 >> C=[S+]OCCC(C)=O.[F-]  46.1 ± 2.1  35.1 ± 2.1